Computed reactant, transition state and product (electronic energies, gas phase; ±0.6 kcal/mol)

FC1NCOC2=C1NC2 → C=C1OCNC(F)C1=N (ring opening)

Start (Å)
F -1.99 0.67 -1.53
C -0.71 0.92 -1.03
N 0.28 0.28 -1.87
C 0.70 -1.03 -1.48
O 1.28 -1.13 -0.14
C 0.43 -0.47 0.66
C -0.53 0.40 0.34
N -0.75 0.87 1.69
C 0.29 -0.15 2.13
H -0.57 2.00 -1.08
H 1.05 0.90 -2.08
H 1.47 -1.38 -2.15
H -0.16 -1.69 -1.49
H -1.67 0.63 2.04
H 1.15 0.32 2.59
H -0.10 -0.94 2.77

Saddle point (Å), 31.0 kcal/mol above the start
F -1.89 0.95 -1.54
C -0.60 1.03 -1.02
N 0.31 0.29 -1.85
C 0.55 -1.06 -1.44
O 1.13 -1.19 -0.12
C 0.40 -0.42 0.71
C -0.56 0.46 0.35
N -1.15 0.92 1.52
C 0.52 -0.27 2.13
H -0.33 2.09 -1.04
H 1.15 0.80 -2.06
H 1.24 -1.54 -2.12
H -0.41 -1.59 -1.42
H -1.66 0.16 1.95
H 0.86 0.68 2.51
H 0.62 -1.12 2.80

Product (Å), -21.4 kcal/mol from the start
F -1.68 1.38 -1.60
C -0.46 1.12 -1.02
N 0.30 0.23 -1.84
C 0.36 -1.10 -1.36
O 0.98 -1.19 -0.07
C 0.40 -0.38 0.86
C -0.67 0.54 0.37
N -1.69 0.90 1.04
C 0.82 -0.39 2.13
H 0.06 2.08 -0.94
H 1.20 0.60 -2.11
H 0.95 -1.73 -2.01
H -0.66 -1.49 -1.28
H -1.70 0.42 1.94
H 0.40 0.30 2.84
H 1.59 -1.07 2.44

Bond lengths, start to saddle to product (Å; atoms in order): N8–C9 1.52, 2.14, 3.02